Easiest reactions found, calculated (gas phase, no zero-point energy; products in contact; ±9 kJ/mol)

Reactions of CCCCSSN
→ CCCC[S-].[NH2+]=S: barrier 229 kJ/mol   reaction energy 221 kJ/mol